Lowest calculated barriers found (electronic energies, gas phase; products apart; ±3 kJ/mol)

CC(=O)CCO/C=C\CN

| product | barrier (kJ/mol) | reaction energy (kJ/mol) |
|---|---|---|
| C=CC(C)=O.NCCC=O | 189 | 18 |
| C/C(O)=C/CO/C=C\CN | 287 | 35 |
| CC(=O)CCOCC1CN1 | 368 | 49 |

* * *

CN1[C@H](N)O[C@]1(N)F

| product | barrier (kJ/mol) | reaction energy (kJ/mol) |
|---|---|---|
| C/N=C/N.NC(=O)F | 97 | -53 |
| C/N=C(/N)F.NC=O | 157 | -25 |
| C/N=C(\N)F.NC=O | 180 | -19 |

* * *

COC(Cl)/C(F)=C(/N)[SiH3]

| product | barrier (kJ/mol) | reaction energy (kJ/mol) |
|---|---|---|
| CO/C=C(/F)C(N)=[SiH2].Cl | 145 | 164 |
| C=O.NC([SiH3])/C(F)=C/Cl | 238 | 91 |
| C=O.NC([SiH3])/C(F)=C\Cl | 245 | 91 |
| CO.NC(=[SiH2])/C(F)=C/Cl | 272 | 161 |
| C.NC1=C(F)C(Cl)O[SiH2]1 | 291 | -150 |
| COC(Cl)=C=C(N)[SiH3].F | 307 | 123 |